Calculated start, saddle point and product (gas phase, no zero-point energy; from a machine-learned potential, ±3 kJ/mol)

COC/C(=N\C=N\S)OC → CO/C=C(\N=C/NS)OC ([1,5] hydrogen shift)

20
reactant, positions in Å
C 2.58 0.38 0.81
O 1.42 -0.39 0.60
C 0.28 0.22 1.14
C -0.93 -0.33 0.43
N -1.07 -0.48 -0.82
C -0.08 0.01 -1.68
N 0.18 1.25 -1.75
S 1.33 1.81 -2.85
O -1.89 -0.67 1.29
C -3.11 -1.13 0.70
H 2.75 0.56 1.88
H 3.42 -0.17 0.41
H 2.50 1.34 0.30
H 0.19 0.02 2.21
H 0.31 1.30 0.99
H 0.38 -0.74 -2.32
H 1.77 0.66 -3.38
H -3.78 -1.33 1.53
H -2.93 -2.03 0.11
H -3.53 -0.36 0.05

20
transition state, 148 kJ/mol above the reactant
C 2.53 0.79 1.25
O 1.62 -0.27 1.00
C 0.30 0.19 1.04
C -0.65 -0.68 0.44
N -0.59 -1.15 -0.80
C 0.10 -0.42 -1.68
N 0.80 0.66 -1.37
S 1.17 1.76 -2.62
O -1.77 -0.88 1.15
C -2.89 -1.42 0.44
H 2.36 1.22 2.23
H 3.53 0.36 1.20
H 2.44 1.57 0.49
H 0.01 0.62 2.00
H 0.41 0.92 -0.15
H -0.00 -0.70 -2.73
H -0.07 2.00 -3.10
H -3.70 -1.44 1.17
H -2.67 -2.43 0.09
H -3.15 -0.79 -0.40

20
product, +42 kJ/mol relative to the reactant
C 2.31 1.00 1.75
O 1.41 0.63 0.72
C 0.15 0.33 1.19
C -0.64 -0.58 0.60
N -0.36 -1.41 -0.48
C 0.20 -1.00 -1.55
N 0.63 0.26 -1.87
S 1.44 0.55 -3.32
O -1.83 -0.83 1.22
C -2.94 -0.86 0.35
H 2.48 0.17 2.43
H 3.24 1.27 1.26
H 1.93 1.86 2.30
H -0.19 0.86 2.07
H 0.88 0.87 -1.09
H 0.34 -1.71 -2.36
H 0.44 1.12 -4.00
H -3.81 -1.03 0.97
H -2.85 -1.66 -0.38
H -3.05 0.10 -0.17

Changing bonds at start, saddle and product (Å; atoms numbered as listed): C3–H15 1.09, 1.41, 2.46; N7–H15 2.74, 1.30, 1.01


C=C(C)[C@](O)(C=N)[C@@H](C)SC → C=CSC.CC(C)=C(O)C=N

26
reactant, positions in Å
C -0.38 2.44 -0.70
C -0.04 1.68 0.35
C -0.31 2.12 1.76
C 0.69 0.35 0.21
O 1.88 0.44 0.95
C 1.01 0.05 -1.23
N 2.22 -0.08 -1.57
C -0.18 -0.79 0.82
C -1.61 -0.83 0.32
S 0.66 -2.41 0.76
C 0.08 -3.12 -0.80
H -0.87 3.39 -0.54
H -0.17 2.16 -1.72
H 0.61 2.10 2.34
H -0.72 3.13 1.77
H -1.02 1.46 2.25
H 2.59 0.20 0.34
H 0.17 -0.07 -1.92
H 2.32 -0.30 -2.56
H -0.18 -0.59 1.89
H -2.16 -1.64 0.82
H -1.67 -1.00 -0.75
H -2.11 0.11 0.53
H 0.56 -4.09 -0.86
H 0.40 -2.53 -1.66
H -0.99 -3.25 -0.81

26
transition state, 207 kJ/mol above the reactant
C -0.97 1.80 -0.46
C 0.07 1.66 0.47
C -0.10 2.21 1.86
C 1.11 0.76 0.26
O 2.01 0.53 1.25
C 1.48 0.24 -1.03
N 2.57 -0.44 -1.11
C -0.49 -1.17 0.78
C -1.71 -0.77 0.20
S 0.53 -2.50 0.33
C -0.10 -2.92 -1.30
H -1.75 2.52 -0.24
H -0.78 1.65 -1.51
H 0.86 2.54 2.27
H -0.79 3.05 1.86
H -0.48 1.44 2.54
H 2.70 -0.02 0.83
H 0.83 0.43 -1.88
H 2.75 -0.77 -2.05
H -0.25 -0.85 1.79
H -2.49 -0.53 0.91
H -2.07 -1.34 -0.65
H -1.54 0.45 -0.22
H 0.54 -3.72 -1.67
H -0.03 -2.06 -1.97
H -1.13 -3.27 -1.25

26
product, +33 kJ/mol relative to the reactant
C -0.88 1.85 -0.75
C 0.17 1.58 0.28
C -0.18 2.01 1.67
C 1.35 0.97 0.02
O 2.25 0.74 1.02
C 1.79 0.50 -1.28
N 2.94 -0.05 -1.37
C -0.80 -1.55 1.27
C -2.05 -1.36 0.82
S 0.48 -2.46 0.54
C -0.29 -2.99 -0.99
H -1.11 2.91 -0.79
H -0.61 1.53 -1.76
H 0.60 1.75 2.38
H -0.34 3.09 1.70
H -1.11 1.54 1.98
H 2.98 0.27 0.59
H 1.12 0.63 -2.13
H 3.15 -0.35 -2.32
H -0.48 -1.10 2.20
H -2.74 -0.77 1.39
H -2.40 -1.79 -0.10
H -1.80 1.33 -0.47
H 0.47 -3.55 -1.54
H -0.60 -2.13 -1.58
H -1.14 -3.64 -0.80

Changing bonds at start, saddle and product (Å; atoms numbered as listed): C4–C8 1.56, 2.56, 3.54; C9–H23 1.09, 1.30, 3.00; C1–H23 3.16, 1.49, 1.09


NC/C=C/C(O)c1ccc(F)cc1 → NC[C@@H]1[C@H]2[C@H](O)[C@@]23C=C[C@]1(F)C=C3

25
reactant, positions in Å
C -0.90 0.08 -1.93
C 0.16 -0.35 -1.25
C 1.07 0.55 -0.48
O 2.39 0.26 -0.90
C -1.86 -0.81 -2.65
N -2.05 -0.35 -4.03
C 0.91 0.36 1.01
C 1.42 -0.78 1.64
C 1.26 -0.97 3.01
C 0.57 -0.01 3.73
F 0.41 -0.20 5.05
C 0.05 1.13 3.15
C 0.23 1.30 1.78
H -1.11 1.14 -1.96
H 0.40 -1.41 -1.20
H 0.81 1.59 -0.72
H 3.00 0.75 -0.35
H -2.80 -0.85 -2.08
H -1.46 -1.83 -2.68
H -2.47 0.58 -4.02
H -2.70 -0.95 -4.51
H 1.96 -1.51 1.05
H 1.65 -1.84 3.51
H -0.47 1.85 3.75
H -0.16 2.19 1.30

25
transition state, 286 kJ/mol above the reactant
C -0.89 0.03 -0.30
C 0.37 0.03 -0.94
C 1.47 1.03 -1.15
O 2.44 0.52 -2.01
C -1.75 -1.18 -0.57
N -2.16 -1.22 -1.98
C 1.54 0.78 0.31
C 1.78 -0.51 0.95
C 0.76 -0.96 1.71
C -0.44 -0.13 1.68
F -1.52 -0.64 2.33
C -0.19 1.28 1.88
C 0.81 1.76 1.11
H -1.43 0.96 -0.23
H 0.77 -0.95 -1.15
H 1.16 2.05 -1.38
H 3.26 0.99 -1.84
H -2.59 -1.18 0.13
H -1.16 -2.08 -0.37
H -2.66 -0.37 -2.21
H -2.81 -1.98 -2.12
H 2.66 -1.10 0.72
H 0.74 -1.91 2.22
H -0.87 1.88 2.46
H 1.00 2.81 0.96

25
product, +250 kJ/mol relative to the reactant
C -0.95 -0.01 -0.08
C 0.37 0.10 -0.78
C 1.39 1.07 -1.24
O 2.25 0.56 -2.21
C -1.70 -1.26 -0.51
N -1.97 -1.21 -1.94
C 1.46 0.70 0.21
C 1.77 -0.54 0.99
C 0.69 -0.94 1.68
C -0.54 -0.08 1.48
F -1.61 -0.54 2.23
C -0.18 1.33 1.81
C 0.85 1.76 1.08
H -1.59 0.86 -0.19
H 0.72 -0.88 -1.10
H 1.11 2.11 -1.38
H 3.10 1.00 -2.10
H -2.59 -1.37 0.11
H -1.06 -2.13 -0.32
H -2.58 -0.43 -2.15
H -2.46 -2.04 -2.24
H 2.72 -1.06 0.97
H 0.65 -1.79 2.35
H -0.77 1.91 2.51
H 1.23 2.77 1.07

Changing bonds at start, saddle and product (Å; atoms numbered as listed): C1–C10 5.85, 2.03, 1.61; C2–C7 2.49, 1.87, 1.60